Computed reactions, easiest found (gas phase, no zero-point energy; products apart, ions in contact; closed-shell steps only; from a machine-learned potential, ±0.8 kcal/mol)

**CO[C@H]1C[C@@H](O)CP[C@H]1C=O**
  CO[C@H]1C[C@@H](O)CP2[C@H]1[C@H]2O   Ea = 59 kcal/mol, ΔE 9 kcal/mol
  C=O.CO[C@@H]1C=PC[C@H](O)C1   Ea = 64 kcal/mol, ΔE 29 kcal/mol
  CO[C@H]1CC=CP[C@H]1C=O.O   Ea = 66 kcal/mol, ΔE 15 kcal/mol


**CP(C)(=O)c1cccc([SiH3])c1**
  C=P(C)(O)c1cccc([SiH3])c1   Ea = 58 kcal/mol, ΔE 36 kcal/mol
  C=[P+](C)[O-].[SiH3]c1ccccc1   Ea = 93 kcal/mol, ΔE 46 kcal/mol
  CP(C)(=O)C1=CC=C[C@H]2[SiH2][C@@H]12   Ea = 95 kcal/mol, ΔE 38 kcal/mol


**C[C@]([O-])(O)C[C@H]1CO1**
  C[C@]1(O)C[C@H](C[O-])O1   Ea = 20 kcal/mol, ΔE 5 kcal/mol
  C[C@]1(O)C[C@H]([O-])CO1   Ea = 20 kcal/mol, ΔE -12 kcal/mol
  C=CC[O-].CC(=O)O   Ea = 27 kcal/mol, ΔE 0 kcal/mol
  CC(O)(O)/C=C/C[O-]   Ea = 42 kcal/mol, ΔE 4 kcal/mol
  [CH2-]C(O)(O)CC1CO1   Ea = 46 kcal/mol, ΔE 31 kcal/mol